Calculated reactions, lowest barriers found (gas phase, no zero-point energy; reactants and products apart)

CN1CN(O)NC1(C)F

| product | barrier (kJ/mol) | reaction energy (kJ/mol) |
|---|---|---|
| CC1=NN(O)CN1C.F | 99 ± 3 | 31 ± 3 |
| C=C1NN(O)CN1C.F | 141 ± 3 | 79 ± 3 |
| CN1CN=NC1(C)F.O | 153 ± 3 | -92 ± 3 |
| CN1C=NNC1(C)F.O | 170 ± 3 | -148 ± 3 |
| CN(CN=O)C(C)(N)F | 202 ± 3 | 11 ± 3 |
| C[NH+]1CN(O)[N-]C1(C)F | 272 ± 3 | 160 ± 3 |

C=C1NCC1=N.ClCCSOBr

| product | barrier (kJ/mol) | reaction energy (kJ/mol) |
|---|---|---|
| Br.C=C1NCC1=N.O=S=CCCl | 61 ± 9 | -65 ± 9 |
| NC1=C(CC(Cl)CSOBr)NC1 | 242 ± 9 | -73 ± 9 |